Dissociation, calculated (gas phase, electronic energies; products in contact)

(reaction energy, barrier; kcal/mol)
COO/C(C)=N\OF>>COOC(C)=[N+]=O.[F-]  -1 ± 1  5 ± 1
CC(Cl)NC1(CN)CC1>>C/C=[NH+]/C1(CN)CC1.[Cl-]  7 ± 1  20 ± 1
C[C@H](Cl)N[C@@](C)(N)O>>C/C=[NH+]/C(C)(N)O.[Cl-]  2 ± 1  24 ± 1
CC(ON(S)C(=O)O)PBr>>CC([O-])PBr.O=C(O)N=[SH+]  31 ± 2  33 ± 2